Computed reactant, transition state and product (gas phase, no zero-point energy; machine-learned potential, ±0.6 kcal/mol)

CCCC(N)(NC)OC → CCCC(=N)NC.CO (loss of methanol)

Start (Å)
C -1.059 -2.568 0.176
C -0.043 -1.923 1.111
C 0.856 -0.877 0.457
C 0.273 0.528 0.335
N -0.049 1.029 1.648
N -0.937 0.563 -0.443
C -0.786 0.265 -1.859
O 1.358 1.259 -0.288
C 1.110 2.624 -0.519
H -1.783 -1.838 -0.179
H -1.600 -3.364 0.686
H -0.563 -3.011 -0.690
H 0.601 -2.705 1.518
H -0.557 -1.466 1.956
H 1.773 -0.761 1.039
H 1.172 -1.202 -0.536
H -0.499 1.933 1.605
H 0.801 1.132 2.186
H -1.415 1.443 -0.312
H -0.548 -0.789 -1.990
H -0.007 0.851 -2.354
H -1.738 0.450 -2.352
H 0.246 2.784 -1.170
H 1.992 3.021 -1.013
H 0.955 3.179 0.411

Saddle point (Å), 38.0 kcal/mol above the start
C -0.948 -2.736 0.327
C 0.224 -2.129 1.083
C 0.777 -0.856 0.428
C -0.197 0.273 0.514
N -0.473 0.885 1.698
N -1.006 0.551 -0.498
C -0.676 0.279 -1.885
O 1.127 2.078 0.369
C 1.049 3.031 -0.628
H -1.781 -2.036 0.260
H -1.307 -3.636 0.822
H -0.655 -3.009 -0.688
H 1.039 -2.852 1.142
H -0.070 -1.911 2.111
H 1.678 -0.517 0.934
H 1.042 -1.058 -0.608
H 0.070 1.811 1.427
H 0.049 0.448 2.446
H -1.634 1.320 -0.312
H -0.705 -0.790 -2.083
H 0.310 0.673 -2.127
H -1.416 0.765 -2.512
H 0.113 2.955 -1.223
H 1.882 2.960 -1.345
H 1.062 4.055 -0.231

Product (Å), -4.3 kcal/mol from the start
C -1.183 -2.362 0.152
C 0.019 -2.263 1.080
C 1.165 -1.439 0.486
C 0.774 0.008 0.296
N 0.629 0.826 1.287
N 0.519 0.452 -0.960
C 0.785 -0.266 -2.184
O 0.010 3.180 -0.012
C -1.291 3.653 0.265
H -1.577 -1.374 -0.087
H -1.983 -2.940 0.610
H -0.911 -2.853 -0.783
H 0.393 -3.261 1.309
H -0.285 -1.814 2.027
H 2.019 -1.460 1.163
H 1.489 -1.889 -0.451
H 0.237 2.506 0.662
H 0.831 0.366 2.166
H 0.306 1.440 -1.018
H 0.228 -1.200 -2.235
H 1.845 -0.485 -2.324
H 0.459 0.358 -3.012
H -2.024 2.842 0.281
H -1.565 4.352 -0.521
H -1.335 4.177 1.222

Bond lengths, start to saddle to product (Å; atoms in order): C4–O8 1.45, 2.24, 3.28; N5–H17 1.01, 1.11, 1.83; O8–H17 2.74, 1.52, 0.98